Isomers, calculated energies in kcal/mol (electronic energies, gas phase; best shapes found; ±0.8 kcal/mol)

CC(=O)C(C(C)C)C(F)(S)S < C=C(O)C(C(C)C)C(F)(S)S < C/C(O)=C(/C(C)C)C(F)(S)S
0.0, 10.4, 10.6